Calculated reaction path (gas phase, electronic energies; from a machine-learned potential, ±0.7 kcal/mol)

CC(=O)[O-].COC(=O)/C=C/[N+](=O)[O-] → COC(=O)C(C=[N+]([O-])[O-])OC(C)=O (addition)

21
reactant, positions in Å
C 1.692 -0.060 -0.986
C 0.873 -0.468 -1.951
C -0.477 -0.993 -1.636
O -1.433 -0.807 -2.351
O -0.484 -1.725 -0.526
C -1.788 -1.986 -0.003
N 2.990 0.494 -1.367
O 3.755 0.757 -0.450
O 3.260 0.654 -2.555
H 1.477 -0.042 0.087
H 1.129 -0.350 -2.993
H -1.622 -2.551 0.907
H -2.266 -1.034 0.213
H -2.376 -2.562 -0.715
C -0.947 1.991 2.568
C -0.408 1.035 1.496
O 0.642 0.405 1.782
O -1.051 0.987 0.419
H -2.036 2.013 2.550
H -0.593 2.998 2.341
H -0.584 1.714 3.557

21
transition state, 9.0 kcal/mol above the reactant
C 1.590 -0.533 -0.585
C 0.348 -0.103 -1.051
C -0.814 -1.030 -0.899
O -1.700 -1.146 -1.715
O -0.775 -1.752 0.232
C -1.879 -2.630 0.401
N 2.742 0.026 -1.110
O 3.841 -0.368 -0.664
O 2.677 0.886 -2.014
H 1.742 -1.161 0.269
H 0.358 0.365 -2.022
H -1.725 -3.109 1.362
H -2.816 -2.076 0.396
H -1.909 -3.370 -0.397
C -0.363 2.973 1.364
C -0.132 1.522 0.974
O 0.210 0.688 1.795
O -0.358 1.324 -0.298
H -1.426 3.202 1.288
H 0.169 3.628 0.678
H -0.028 3.136 2.385

21
product, 3.9 kcal/mol relative to the reactant
C 1.689 -0.214 -0.177
C 0.396 0.059 -0.784
C -0.738 -0.903 -0.464
O -1.905 -0.680 -0.674
O -0.299 -2.080 0.008
C -1.339 -3.006 0.300
N 2.799 -0.004 -0.909
O 3.932 -0.267 -0.406
O 2.717 0.448 -2.097
H 1.833 -0.597 0.815
H 0.531 0.077 -1.865
H -0.840 -3.904 0.652
H -1.995 -2.606 1.071
H -1.930 -3.218 -0.588
C -0.907 3.101 0.902
C -0.521 1.657 0.718
O -0.554 0.829 1.600
O -0.141 1.423 -0.530
H -1.673 3.373 0.180
H -0.036 3.728 0.718
H -1.269 3.253 1.914

Changing bonds at start, saddle and product (Å; atoms numbered as listed): C2-O18 3.38, 1.76, 1.49


F[C@@H](OP)[C@@H]1CCCO1 → F.PO/C=C1\CCCO1 (loss of hydrogen fluoride)

19
reactant, positions in Å
F -1.070 2.067 -1.109
C -0.830 0.743 -0.822
O -0.578 0.067 -2.008
P -1.896 -0.197 -2.986
C 0.392 0.625 0.056
C 0.758 -0.829 0.355
C 1.257 -0.744 1.793
C 0.306 0.294 2.360
O 0.127 1.246 1.311
H -1.728 0.366 -0.322
H -1.622 0.740 -4.011
H -1.315 -1.263 -3.705
H 1.207 1.160 -0.436
H -0.139 -1.451 0.308
H 1.480 -1.225 -0.353
H 1.215 -1.694 2.320
H 2.280 -0.369 1.822
H 0.688 0.827 3.227
H -0.655 -0.161 2.619

19
transition state, 60.3 kcal/mol above the reactant
F -0.280 1.920 -1.871
C -1.131 0.418 -0.557
O -1.277 -0.434 -1.517
P -2.211 0.148 -2.843
C 0.085 0.464 0.175
C 1.019 -0.738 0.252
C 1.537 -0.645 1.694
C 0.431 0.137 2.385
O 0.028 1.108 1.419
H -1.909 1.149 -0.362
H -1.119 0.434 -3.676
H -2.404 -1.158 -3.347
H 0.324 1.280 -0.712
H 0.467 -1.662 0.083
H 1.816 -0.685 -0.484
H 1.710 -1.620 2.143
H 2.462 -0.072 1.728
H 0.744 0.672 3.276
H -0.415 -0.515 2.631

19
product, 12.0 kcal/mol relative to the reactant
F 1.139 1.943 -1.275
C -1.367 0.372 -0.559
O -1.351 -0.364 -1.726
P -1.762 0.456 -3.111
C -0.519 0.042 0.420
C 0.542 -1.017 0.400
C 1.444 -0.567 1.550
C 0.445 0.099 2.483
O -0.537 0.698 1.620
H -2.122 1.141 -0.459
H -0.478 0.591 -3.694
H -2.065 -0.699 -3.861
H 0.419 1.532 -0.853
H 0.095 -1.992 0.604
H 1.041 -1.070 -0.564
H 1.974 -1.387 2.028
H 2.170 0.163 1.194
H 0.864 0.891 3.096
H -0.056 -0.630 3.124

Changing bonds at start, saddle and product (Å; atoms numbered as listed): F1-C2 1.38, 2.17, 3.04; C5-H13 1.09, 1.23, 2.17; F1-H13 2.54, 1.46, 0.93


C#COC(=S)C(=C)C(=C)S → C=C(S)C(=C=S)CC=C=O ([3,3] sigmatropic shift)

16
reactant, positions in Å
C -1.839 0.619 1.911
C -1.667 -0.293 1.149
O -1.563 -1.328 0.346
C -0.337 -1.595 -0.240
S -0.130 -3.013 -0.970
C 0.660 -0.500 -0.152
C 1.809 -0.716 0.501
C 0.295 0.769 -0.814
C -0.559 0.808 -1.844
S 1.101 2.256 -0.309
H -1.989 1.432 2.575
H 2.549 0.065 0.586
H 2.013 -1.679 0.943
H -0.984 -0.102 -2.247
H -0.831 1.744 -2.307
H 0.968 2.049 1.008

16
transition state, 24.0 kcal/mol above the reactant
C -0.602 0.230 2.488
C -1.281 -0.524 1.779
O -1.691 -1.247 0.866
C -0.345 -1.543 -0.491
S -0.679 -2.857 -1.243
C 0.451 -0.400 -0.310
C 1.173 -0.322 0.846
C 0.199 0.749 -1.211
C -0.286 0.607 -2.450
S 0.647 2.362 -0.642
H -0.306 0.763 3.359
H 1.760 0.559 1.055
H 1.334 -1.201 1.449
H -0.477 -0.372 -2.866
H -0.491 1.471 -3.065
H 0.091 2.243 0.572

16
product, -33.6 kcal/mol relative to the reactant
C -0.094 -0.079 2.138
C -1.376 -0.323 1.957
O -2.511 -0.517 1.801
C -0.176 -1.573 -0.711
S -0.717 -2.968 -1.126
C 0.280 -0.393 -0.331
C 0.924 -0.260 1.035
C 0.115 0.759 -1.237
C 0.160 0.648 -2.573
S -0.064 2.367 -0.523
H 0.203 0.200 3.138
H 1.587 0.605 1.013
H 1.538 -1.140 1.230
H 0.408 -0.296 -3.034
H -0.039 1.497 -3.210
H -0.738 1.991 0.571

Bond lengths, start to saddle to product (Å; atoms in order): O3-C4 1.39, 1.93, 3.59; C1-C7 4.13, 2.48, 1.51